Isomers, calculated energies in kJ/mol (gas phase, electronic energies; best shapes found; ±3 kJ/mol)

| isomer | energy |
|---|---|
| CC(=O)C(C)N1CCC1=O | 0 |
| C[C@H]1C(=O)CO[C@H]2CCN12 | 98 |
| CC1=C(O)COC2CCN12 | 124 |
| CC(C(=O)CO)N1C=CC1 | 178 |
| C/C=C(\O)COC1CC=N1 | 187 |

| isomer | energy |
|---|---|
| CCCC(=S)C(C)C | 0 |
| CCCC(S)=C(C)C | 11 |
| CC/C=C(\S)C(C)C | 11 |
| C=CCC(S)C(C)C | 27 |